Loss of hydrogen sulfide, calculated (gas phase, electronic energies; products apart; closed-shell steps only)

barrier, reaction energy in kJ/mol
N[C@H](O)[C@@](O)(S)C=C=O → NC(O)C(=O)C=C=O.S: 153 ± 3, +2 ± 3
CC(S)/C(N)=C/SS → C/C(S)=C(\N)C=S.S: 223 ± 3, +86 ± 2
CC1=C(C)C(O)(S)CCN1 → CC1=C(C)C(=O)CCN1.S: 127 ± 3, +4 ± 3
CO[C@H](Br)[C@](C)(S)C(C)C → C=C(C(C)C)C(Br)OC.S: 278 ± 9, +89 ± 3
CC[C@](S)(NBr)O[C@@H](C)O → C/C=C(/NBr)OC(C)O.S: 175 ± 3, +85 ± 3
O=C(Cc1ccco1)NCS → C=NC(=O)Cc1ccco1.S: 245 ± 3, +131 ± 3